Addition: 25 computed examples (gas phase, electronic energies; relative to the pair in contact; machine-learned potential, ±0.5 kcal/mol)

barrier in kcal/mol
COC(=O)C1=CC1.[CH2-]C#N>>COC([O-])(CC#N)C1=CC1  0.6
C1=CC1.C=[NH2+]>>C[NH2+]C1C=C1  7.7
CC#CC1=CC1.CC#[O+]>>C=C=C(C(C)=[OH+])C1=CC1  7.5
COCC1=CC1.[F-]>>COCC1(F)[CH-]C1  16.3
C1=C(Oc2ccccc2)C1.C=C[O-]>>C=COC1(Oc2ccccc2)[CH-]C1  8.0
C1=CC1.C=[NH2+]>>[NH2+]=CC1CC1  10.4
C=[NH2+].OC1=CC1>>C[NH2+]C1C=C1O  4.6
C[S-].OB(O)C1=CC1>>CS[B-](O)(O)C1=CC1  13.7
CSC1=CC1.[CH2-]C#N>>CS[C-]1CC1CC#N  4.9
C1=C(C2CC2)C1.[BH4-]>>[BH3-]C1(C2CC2)CC1  23.8
C1=C(Cc2ccccc2)C1.[OH-]>>OC1C[C-]1Cc1ccccc1  16.8
C=C(C)C1=CC1.[CH2-]C#N>>C[C-](CCC#N)C1=CC1  10.0
C=[NH2+].O=C(O)C1=CC1>>[NH3+]CC1(C(=O)O)C=C1  20.8
C=C[O-].ClCC1=CC1>>C=COC1(CCl)[CH-]C1  17.1
C=[NH2+].[SiH3]C1=CC1>>[NH3+]CC1C=C1[SiH3]  4.3
C1=C(c2cccs2)C1.[Cl-]>>ClC1C[C-]1c1cccs1  18.1
C1=CC1.C[S-]>>CSC1[CH-]C1  9.9
C=CCC1=CC1.C[S-]>>C=CC[C-]1CC1SC  16.1
C1=C(Oc2ccccc2)C1.[OH-]>>OC1C[C-]1Oc1ccccc1  10.7
C1=C(Oc2ccccc2)C1.[OH-]>>OC1(Oc2ccccc2)[CH-]C1  7.8
CC(=O)CC1=CC1.C[S-]>>CSC1C[C-]1CC(C)=O  10.5
C=[NH2+].CCC1=CC1>>CC(C[NH3+])C1=CC1  54.4
BrC1=CC1.[Cl-]>>ClC1C[C-]1Br  21.7
C=CCC1=CC1.[C-]#N>>N#CC[CH-]CC1=CC1  27.2
CC(=O)C1=CC1.[Cl-]>>C/C([O-])=C1\CC1Cl  6.8